Isomers, calculated energies in kcal/mol (gas phase, no zero-point energy; best shapes found; from a machine-learned potential)

| isomer | energy |
|---|---|
| OCCC(Cl)=C1C=C[N-]C=C1 | 0 |
| [O-]CCC(Cl)c1ccncc1 | 5 ± 1 |
| OCCC(Cl)C1=C=C[N-]C=C1 | 15 ± 1 |
| Cl[C@@H]1CCO[C@H]2C=C1C=C[N-]2 | 36 ± 1 |
| O[CH-]CC(Cl)c1ccncc1 | 39 ± 1 |

| isomer | energy |
|---|---|
| CC(C)=NN(C)CCl | 0 |
| C=C(C)NN(C)CCl | 5 ± 1 |
| CC/C(C)=[NH+]\[N-]CCl | 12 ± 1 |

| isomer | energy |
|---|---|
| ClC1[C-]=COCC1 | 0 |
| [CH-]=C=C(Cl)CCO | 5 ± 1 |
| [CH-]=C1OCCC1Cl | 5 ± 1 |
| C#CC(Cl)CC[O-] | 8 ± 1 |

| isomer | energy |
|---|---|
| CCC#CC(C)Cl | 0 |
| CC=C=C(Cl)CC | 0 |
| CCC1=C(Cl)C1C | 19 ± 1 |
| C/C=C(\[C]Cl)CC | 42 ± 2 |

| isomer | energy |
|---|---|
| [O-]CCC(Cl)c1cccs1 | 0 |
| OCC[C-](Cl)c1cccs1 | 1 ± 1 |
| OCCC(Cl)c1[c-]ccs1 | 6 ± 1 |
| Cl[C@@H]1CCO[C@@]12C=C[CH-]S2 | 19 ± 1 |

| isomer | energy |
|---|---|
| C[C@H](N)[C@H](C)OC=O | 0 |
| C[C@@H]1OCO[C@]1(C)N | 9 ± 1 |
| C[C@@H]1NOCO[C@H]1C | 46 ± 1 |
| C/C=C(\C)NOCO | 57 ± 1 |
| C=CC(C)NOCO | 60 ± 1 |

| isomer | energy |
|---|---|
| CC#CCP(=O)(O)O | 0 |
| CC1=CC1P(=O)(O)O | 18 ± 1 |
| CC#CCP(=O)([O-])[OH2+] | 32 ± 1 |
| CC#CC=P(O)(O)O | 35 ± 1 |
| C=C=C1CP1(O)(O)O | 61 ± 1 |
| CC1=C=C[PH](O)(O)O1 | 72 ± 1 |

| isomer | energy |
|---|---|
| C[C@@H]1C[C@@H](S)CC1=N | 0 |
| C[C@@H]1CC(S)=C[C@@H]1N | 6 ± 1 |
| C[C@H]1CN[C@@H]2S[C@@H]2C1 | 7 ± 1 |
| C[C@@H]1C[C@@H](S)[C@@H]2N[C@@H]21 | 16 ± 1 |
| C[C@H]1[CH-][NH+]=C[C@H](S)C1 | 34 ± 1 |

| isomer | energy |
|---|---|
| OCC[C-](Cl)c1ccc(C(F)(F)F)cc1 | 0 |
| [O-]CCC(Cl)c1ccc(C(F)(F)F)cc1 | 4 ± 1 |
| FC(F)(F)C1=C[C@@H]2OCC[C@H](Cl)C2=C[CH-]1 | 14 ± 1 |
| FC(F)(F)C1=C[CH-]C2=C[C@@H]1OCC[C@H]2Cl | 34 ± 1 |
| O[CH-]CC(Cl)c1ccc(C(F)(F)F)cc1 | 39 ± 1 |

| isomer | energy |
|---|---|
| CC(CO)C(=O)Cl | 0 |
| C[C@@H]1CO[C@@]1(O)Cl | 18 ± 1 |
| C/C(CO)=C(\O)Cl | 19 ± 1 |